[1,5] hydrogen shift, calculated (gas phase, electronic energies; closed-shell steps only)

reaction energy in kcal/mol
- CC1=C(O)[C@H](N)[C@@H](O)C=N1 → CC1=NCC(O)C(N)=C1O: -5.2 ± 0.7
- O=C([O-])CC(=O)CCO → O=C(O)C/C([O-])=C/CO: 16.1 ± 0.4
- C#CC(=[OH+])OCOC → C#CC(O)OC[O+]=C: 23.7 ± 0.3
- CC1CCN=C(F)C1=O → CC1CC=NC(F)=C1O: 10.6 ± 0.6
- CC(C)=CC1=CCN1 → C=C(C)[CH-]C1=CC[NH2+]1: 45.0 ± 0.6
- CC(C)=CC1=CCN1 → C=C(C)/C=C1\CCN1: -4.5 ± 0.6